C=CC=C with 16 partners: lowest computed barriers found (electronic energies, gas phase; reactants and products apart; closed-shell steps only; from a machine-learned potential)

| partner | products | barrier (kcal/mol) | reaction energy (kcal/mol) |
|---|---|---|---|
| methanethiol | C/C=C\CSC | 32.0 ± 0.4 | -20.3 ± 0.4 |
| pyridine | C=C[C@@H]1C[C@@H]2C=C[C@H]1C=N2 | 30.2 ± 0.8 | -1.7 ± 0.7 |
| formic acid | C=CC(C)OC=O | 35.4 ± 0.3 | -13.7 ± 0.3 |
| methylenetrimethylphosphorane | C=P(C)(C)CC/C=C\C | 57.6 ± 0.6 | -20.5 ± 0.6 |
| phosphaethene | C1=CCPCC1 | 9.9 ± 0.5 | -46.3 ± 0.4 |
| silane | C/C=C\C[SiH3] | 32.5 ± 0.3 | -29.3 ± 0.3 |
| hydrogen bromide | C/C=C\CBr | 22.2 ± 0.3 | -18.4 ± 0.4 |
| performic acid | C=CC1CO1.O=CO | 19.4 ± 0.3 | -46.2 ± 0.3 |
| methyl azide | C=CC1CN=NN1C | 19.0 ± 0.6 | -25.3 ± 0.6 |
| nitric acid | C=CC(C)O[N+](=O)[O-] | 27.7 ± 0.6 | -15.6 ± 0.6 |
| isoprene | C=C(C)C1CC=CCC1 | 22.9 ± 0.4 | -39.3 ± 0.4 |
| water | C/C=C\CO | 56.6 ± 0.2 | -8.3 ± 0.2 |
| N,N-dimethylvinylamine | CN(C)C1CC=CCC1 | 23.1 ± 0.6 | -37.2 ± 0.6 |
| diazomethane | C=CC1CCN=N1 | 14.4 ± 0.5 | -33.4 ± 0.5 |
| dimethylamine | C/C=C\CN(C)C | 28.8 ± 0.5 | -17.9 ± 0.5 |
| dimethylborane | C=CCCB(C)C | 3.8 ± 0.5 | -29.3 ± 0.5 |